Loss of hydrogen fluoride, calculated (gas phase, electronic energies; products apart, ions in contact; closed-shell steps only; machine-learned potential, ±2 kJ/mol)

(barrier, reaction energy; kJ/mol)
CC1=C(CCF)N1 | C=CC1=C(C)N1.F | 261 | +34
C[C@@H]1CC[C@]1(C)C(C)(F)F | C=C(F)[C@@]1(C)CC[C@H]1C.F | 268 | +95
CN[C@@H](F)[C@@H](C)S | CN/C=C(\C)S.F | 183 | +75
CC(F)N(O)CC(=N)C(=O)F | CC(F)N1CC(=N)C(=O)O1.F | 206 | -1
COC(C)([O-])CCF | C=CC(C)([O-])OC.F | 200 | -51
CCNC(C=O)CF | C=C(C=O)NCC.F | 258 | -3
C=C(C)C1(F)CN1 | C=C(C)C1=NC1.F | 212 | +65
CO[C@@H]1CN[C@@]1(C)F | C=C1NCC1OC.F | 184 | +91